Loss of propene: 12 computed examples (electronic energies, gas phase; products apart; closed-shell steps only; ±0.03 eV)

(reaction energy; eV)
- CCP(C(=S)Br)C(C)C → C=CC.CC/P=C(/S)Br: 1.47
- C=C(C)C(N)CCC → C=CC.CCCC=N: 0.87
- CCCO[SiH2]/C(=C\F)OC → C=CC.CO/C(=C/F)[SiH2]O: 0.55
- C=CC[C@@]1(N)C[C@@]1(C)S → C=CC.CC1(S)CC1=N: 1.35
- CC(C)SC(=N)P → C=CC.NC(P)=S: 0.78
- CCB(C)C(C)CBr → C=CC.CCB(C)Br: -0.06
- CC(C)/C(C#CBr)=C/O → C=CC.OC=C=C=CBr: 1.50
- C=C1CC(C)NN1C(C)C → C=CC.CC1=NNC(C)C1: 0.41
- CNOC(F)=C=C(O)C(C)C → C=CC.CNOC(F)C#CO: 1.49
- C/C=N/C(CCC)/N=C(\C)Cl → C/C=N/C=N/C(C)Cl.C=CC: 0.94
- C=CC[C@@]1(N)C[C@@]1(C)S → C=CC.CC1(S)C=C1N: 1.79
- CC(C)OC(=S)C(C)(N)O → C=CC.CC(N)(O)C(=O)S: 0.63